Calculated barriers (electronic energies, gas phase; relative to separate molecules; closed-shell steps only; machine-learned potential)

From C=C(CCC(C)Br)SC

| product | barrier (kcal/mol) |
|---|---|
| Br.C=C(C/C=C/C)SC | 54.0 ± 0.7 |
| Br.C=CCCC(=C)SC | 54.8 ± 0.6 |
| C=CCCC(C)Br.C=S | 83.8 ± 2.1 |
| CS[C@]1(C)CC[C@@]1(C)Br | 96.6 ± 0.6 |
| CS[C@H]1CC[C@](C)(Br)C1 | 105.1 ± 0.7 |

From OB1CCO1

| product | barrier (kcal/mol) |
|---|---|
| C=C.O=BO | 40.9 ± 0.3 |
| CCOB=O | 58.7 ± 0.3 |
| O=CCBO | 83.5 ± 0.4 |
| O[B-]1=CC[OH+]1 | 92.3 ± 0.4 |

From CC1=C(C)C(C)NN1

| product | barrier (kcal/mol) |
|---|---|
| CC1=[NH+][N-][C@H](C)[C@@H]1C | 53.7 ± 0.6 |
| C.Cc1c[nH]nc1C | 76.9 ± 0.6 |

From [SiH3]C1=CNC(S)N1Cl

| product | barrier (kcal/mol) |
|---|---|
| [SiH3]C1=N[C@H](S)N[C@H]1Cl | 8.9 ± 0.6 |
| S.[SiH3]c1cncn1Cl | 23.2 ± 0.6 |

From CCC1(OCS)CN1

| product | barrier (kcal/mol) |
|---|---|
| C=S.CCC1(O)CN1 | 41.0 ± 0.6 |
| CCC(C=N)OCS | 63.2 ± 2.1 |
| CC/C(=N/C)OCS | 66.6 ± 0.6 |
| C/C=C(/CN)OCS | 74.5 ± 0.6 |
| C/C=C1\CN1.OCS | 78.0 ± 0.6 |
| CCC1=CN1.OCS | 86.0 ± 0.6 |

From SCC#CP1CCNC1

| product | barrier (kcal/mol) |
|---|---|
| C=CNCP=C=CCS | 49.5 ± 0.6 |
| C=NCCP=C=CCS | 52.0 ± 0.6 |
| C=C=C(S)P1CCNC1 | 61.2 ± 2.1 |
| C(=C1/CS1)/P1CCNC1 | 62.2 ± 0.6 |
| C=NCP(C)C#CCS | 74.8 ± 0.6 |

From C[C@H]1C=C(F)[C@H](N)O1

| product | barrier (kcal/mol) |
|---|---|
| CC(O)/C=C(/F)[C]N | 50.9 ± 0.6 |
| CC(O)/C=C(/F)C=N | 56.6 ± 0.6 |
| Cc1cc(F)co1.N | 66.4 ± 0.6 |
| C=C/C=C(/F)C(N)O | 69.7 ± 0.6 |
| C[C@@H]1OC=C(F)[C@H]1N | 76.0 ± 2.1 |
| C[C@H]1C[C@]2(F)N[C@@H]2O1 | 79.5 ± 0.6 |

From C=C1C2=CC12.NCCNN

| product | barrier (kcal/mol) |
|---|---|
| C=C1[CH-]C=C1[NH2+]NCCN | 3.1 ± 0.7 |

From CCC(/C(F)=C/N)C(C)(C)C

| product | barrier (kcal/mol) |
|---|---|
| C=C(C)C.CC/C=C(\F)CN | 63.5 ± 0.8 |

From CCC1(O)CCC1=S

| product | barrier (kcal/mol) |
|---|---|
| CCC(=O)C1(S)CC1 | 22.6 ± 0.6 |
| C=C.OC1=C(S)CC1 | 55.2 ± 0.6 |
| CCC1(O)CC=C1S | 56.5 ± 0.6 |
| CCC(=O)C(=S)CC | 77.2 ± 0.6 |

From CO[C@]1(N)[C@@H](C)[C@H]1C

| product | barrier (kcal/mol) |
|---|---|
| CO.C[C@H]1C(=N)[C@H]1C | 62.9 ± 0.6 |
| C/C=C(\N)C(C)OC | 68.3 ± 2.1 |
| CC1=C(N)C1C.CO | 74.7 ± 0.6 |

From CC(=O)N[SiH3]

| product | barrier (kcal/mol) |
|---|---|
| CC(=N)O[SiH3] | 15.0 ± 0.3 |
| C/C(O)=N\[SiH3] | 44.0 ± 0.4 |
| C=C(O)N[SiH3] | 68.3 ± 0.4 |
| C.O=C=N[SiH3] | 85.7 ± 0.3 |